Easiest reactions found, calculated (gas phase, electronic energies)

reaction, barrier, reaction energy (kJ/mol)
CC#CC(=N)NO>>CC#C/C(N)=[NH+]/[O-]  52 ± 2  0 ± 2
CC#CC(=N)NO>>CC#C/C(N)=N\O  198 ± 2  -21 ± 2
CC#CC(=N)NO>>CC=C=C([NH-])[NH+]=O  203 ± 2  181 ± 9